Isomers by computed energy, kcal/mol (gas phase, electronic energies; best shapes found)

| isomer | energy |
|---|---|
| C=C(C)C(/C=C/C)=C/S | 0 |
| C=CCC(C=S)=C(C)C | 1 ± 1 |
| C=CC1/C(=C\S)C1(C)C | 20 ± 1 |
| C[C@H]1[C@@H]2C(C)(C)[C@]12C=S | 21 ± 1 |

| isomer | energy |
|---|---|
| C#C/C=C/N=C\C(C)=O | 0 |
| C[C@]12C=N[C@H]1C=C2C=O | 3 ± 1 |
| C/C1=C\N=C/C=C=CO1 | 30 ± 1 |
| C[C@]12C=N[C@H]1C=C=CO2 | 32 ± 1 |

| isomer | energy |
|---|---|
| C=NC1=NSS1 | 0 |
| S=NC1=NCS1 | 23 ± 2 |
| [S-]C1=NC[S+]=N1 | 24 ± 2 |
| C=NC(=S)N=S | 27 ± 2 |
| C=NC12SN1S2 | 45 ± 2 |

| isomer | energy |
|---|---|
| O=C1CC=C(O)C1=O | 0 |
| O=C1CCC(=O)C1=O | 7 ± 1 |
| O=C1C=CC(O)=C1O | 11 ± 1 |
| O=C1C(O)=CC=C1O | 12 ± 1 |
| O=C=C(O)/C=C\C=O | 28 ± 1 |

| isomer | energy |
|---|---|
| CC1(O)C=CCN1 | 0 |
| CC(=O)N1CCC1 | 0 |
| CC(=O)C1CCN1 | 12 ± 1 |
| C=CC(C)(O)N=C | 17 ± 1 |
| C[C@]1(O)[C@@H]2CCN21 | 34 ± 1 |

| isomer | energy |
|---|---|
| CS(=O)CC(=N)OCc1ccccc1 | 0 |
| [CH2-][S+](O)CC(=N)OCc1ccccc1 | 29 ± 1 |
| C[S+]1[CH-]C(=N)OCC2(C=CC=CC2)O1 | 55 ± 1 |

| isomer | energy |
|---|---|
| C=C(C)C(C)/N=N/CC | 0 |
| C[C@H]1NN2C[C@H]2C1(C)C | 5 ± 1 |
| C=C(C)C(C)NN1CC1 | 23 ± 1 |
| C=C(C)C(C)[NH2+]N1[CH-]C1 | 86 ± 1 |

| isomer | energy |
|---|---|
| CC(Cl)(NC=O)ON | 0 |
| C[C@]1(Cl)N[C@H](O)NO1 | 4 ± 1 |
| CC(Cl)(/N=C/O)ON | 9 ± 1 |
| C/C(=N/C(O)Cl)ON | 14 ± 1 |

| isomer | energy |
|---|---|
| COC(O)CS | 0 |
| COCC(O)S | 7 ± 1 |
| COC(S)CO | 8 ± 1 |

| isomer | energy |
|---|---|
| N#Cc1ccc(COC(=N)CON=O)cc1 | 0 |
| N#Cc1ccc(COC(=N)C[N+](=O)[O-])cc1 | 1 ± 1 |
| N#Cc1ccc(COC(=N)/C=[N+](/[O-])O)cc1 | 9 ± 1 |